Calculated reactions, lowest barriers found (electronic energies, gas phase; products apart; from a machine-learned potential)

{"reactant": "N#Cc1ccc(NC(=S)Nc2ccc(Cl)cc2)cc1", "reactions_kj_mol": [{"product": "N#Cc1ccc(/N=C(\\[S-])[NH2+]c2ccc(Cl)cc2)cc1", "barrier": 182, "reaction_energy": 104, "error": 6, "type": "[1,3] hydrogen shift"}]}

{"reactant": "C=CCNC(=S)NCCl", "reactions_kj_mol": [{"product": "C=CCNC1=NCS1.Cl", "barrier": 145, "reaction_energy": 121, "error": 3, "type": "loss of hydrogen chloride"}, {"product": "C=CCSC(=N)NCCl", "barrier": 168, "reaction_energy": 38, "error": 3, "type": "[3,3] sigmatropic shift"}, {"product": "C=CCNC(=S)N=C.Cl", "barrier": 175, "reaction_energy": 88, "error": 3, "type": "loss of hydrogen chloride"}, {"product": "C=CC/N=C(\\[S-])[NH2+]CCl", "barrier": 200, "reaction_energy": 124, "error": 3, "type": "[1,3] hydrogen shift"}, {"product": "ClC/N=C1/NCCCS1", "barrier": 279, "reaction_energy": -21, "error": 3}, {"product": "ClCNC1=NCCCS1", "barrier": 301, "reaction_energy": -32, "error": 3}]}

{"reactant": "S=C(NCl)Nc1ccncc1", "reactions_kj_mol": [{"product": "S/C(=N/Cl)Nc1ccncc1", "barrier": 117, "reaction_energy": 25, "error": 3, "type": "[1,3] hydrogen shift"}, {"product": "[S-]/C(=N\\c1ccncc1)[NH2+]Cl", "barrier": 187, "reaction_energy": 123, "error": 3, "type": "[1,3] hydrogen shift"}, {"product": "[S-]/C(=N\\Cl)NC1=CC=[N+]=CC1", "barrier": 199, "reaction_energy": 165, "error": 3, "type": "[1,5] hydrogen shift"}, {"product": "S=C(/N=C1\\C=CN=CC1)NCl", "barrier": 331, "reaction_energy": 126, "error": 3, "type": "[1,3] hydrogen shift"}]}